Lowest calculated barriers found (gas phase, electronic energies)

{"reactant": "CS/C=[N+](/C)[O-]", "reactions_kcal_mol": [{"product": "CON(C)C=S", "barrier": 49.6, "reaction_energy": 0.2, "error": 0.4, "type": "[1,4] shift of a group"}, {"product": "CSC1ON1C", "barrier": 51.5, "reaction_energy": 12.4, "error": 0.4, "type": "ring closure (ring of 3)"}, {"product": "CO/N=C\\SC", "barrier": 70.5, "reaction_energy": -3.2, "error": 0.5, "type": "[1,2] shift of a group"}, {"product": "C/N=C/S(C)=O", "barrier": 78.6, "reaction_energy": -13.3, "error": 0.5, "type": "[1,3] shift of a group"}]}

---

{"reactant": "C/[N+]([O-])=C\\C1CO1", "reactions_kcal_mol": [{"product": "C[N+](=O)/C=C/C[O-]", "barrier": 35.6, "reaction_energy": 33.0, "error": 2.1, "type": "ring opening"}, {"product": "CN(O)[C]C1CO1", "barrier": 47.9, "reaction_energy": 20.1, "error": 0.5, "type": "[1,3] hydrogen shift"}, {"product": "[CH2-]/[N+](O)=C\\C1CO1", "barrier": 52.0, "reaction_energy": 28.5, "error": 0.5, "type": "[1,3] hydrogen shift"}, {"product": "CN1OCC1C=O", "barrier": 85.2, "reaction_energy": -9.3, "error": 2.1}]}